Computed reactions and their energies (gas phase, no zero-point energy; relative to the pair in contact; products in contact; closed-shell steps only; ±0.7 kcal/mol)

{"reactant": "C=[N+]([O-])[O-].OCC(F)(F)F", "reactions_kcal_mol": [{"product": "C=O.C=[N+]([O-])[O-].FC(F)F", "reaction_energy": 20.3, "type": "loss of formaldehyde"}, {"product": "CC(F)(F)F.O=[N+]([O-])C[O-]", "reaction_energy": 2.3}, {"product": "F[C-](F)F.O=[N+]([O-])CCO", "reaction_energy": 32.9, "type": "substitution at carbon"}, {"product": "O=NO.[CH2-]OCC(F)(F)F", "reaction_energy": 53.9}]}

{"reactant": "C=CC(C)Br.C=[N+]([O-])[O-]", "reactions_kcal_mol": [{"product": "C/C=C\\CC[N+](=O)[O-].[Br-]", "reaction_energy": -34.8}, {"product": "C=CC(C)C[N+](=O)[O-].[Br-]", "reaction_energy": -39.9, "type": "substitution at carbon"}, {"product": "C=CC(C)O[N+](=C)[O-].[Br-]", "reaction_energy": -14.7, "type": "substitution at carbon"}, {"product": "C=[N+]([O-])OC/C=C\\C.[Br-]", "reaction_energy": -15.2}, {"product": "C=CC=C.C=[N+]([O-])O.[Br-]", "reaction_energy": -1.0, "type": "loss of bromide"}]}